Lowest calculated barriers found (gas phase, no zero-point energy; products apart; machine-learned potential)

reaction, reaction energy, barrier (kcal/mol)
C/C(C#N)=[N+](\N)[Si](C)([O-])CBr >> C=C(C#N)N(N)[Si](C)(O)CBr  -20.6 ± 0.8  30.5 ± 0.8
C/C(C#N)=[N+](\N)[Si](C)([O-])CBr >> C/C(C#N)=N/[Si](C)(CBr)ON  0.0 ± 0.8  72.8 ± 2.2
C/C(C#N)=[N+](\N)[Si](C)([O-])CBr >> C.C/C(C#N)=[N+](N)/[Si]([O-])=C\Br  60.4 ± 0.8  89.0 ± 0.8